Loss of hydrogen fluoride: 10 computed examples (electronic energies, gas phase; closed-shell steps only; from a machine-learned potential, ±0.6 kcal/mol)

barrier in kcal/mol
C[C@H]1N[C@H]1C(F)(F)F | CC1NC1=C(F)F.F | 86.1
CC/C(P)=C(/F)C(C)CO | CCC(P)=C=C(C)CO.F | 70.1
CNC(=O)[C@H]1C[C@@]1(C)F | C=C1CC1C(=O)NC.F | 64.8
C=CC[C@H]1N[C@H]1C(F)(F)F | C=CCC1NC1=C(F)F.F | 86.5
CO[C@H]1CC[C@@]1(O)F | COC1CC=C1O.F | 62.2
C[C@]1(F)NC[C@@H]1Cl | CC1=NCC1Cl.F | 44.9
C=CC1=NC(F)CC1 | C=CC1=CCC=N1.F | 57.2
CN[C@H](F)C[C@H](S)CO | C/N=C\CC(S)CO.F | 42.2
CC/C(C)=C(/F)CN | CCC(C)=C=CN.F | 72.8
FC1=CCNC1F | F.FC1=CCN=C1 | 37.2